Calculated reaction energies (gas phase, no zero-point energy; products apart; closed-shell steps only; ±0.6 kcal/mol)

Reactant: CC(C)C(=O)N=[N+]=[N-]
Product: CC(C)N=C=O.N#N
Reaction energy: -55 kcal/mol

Reactant: CC(C)C(=O)N=[N+]=[N-]
Product: CC(C)=C=O.[N-]=[N+]=N
Reaction energy: 36 kcal/mol

Reactant: CC(C)C(=O)N=[N+]=[N-]
Product: CC(C)/N=N\N=C=O
Reaction energy: 16 kcal/mol

Reactant: CC(C)C(=O)N=[N+]=[N-]
Product: CC1(C)O/C1=N/[NH+]=[N-]
Reaction energy: 68 kcal/mol


Reactant: C=NOCC(=C)CCS
Product: C=C(CCS)CCN=O
Reaction energy: 4 kcal/mol

Reactant: C=NOCC(=C)CCS
Product: C=C(C=O)CCS.C=N
Reaction energy: -21 kcal/mol

Reactant: C=NOCC(=C)CCS
Product: C=CC(=C)CON=C.S
Reaction energy: 18 kcal/mol

Reactant: C=NOCC(=C)CCS
Product: [CH]NOCC(=C)CCS
Reaction energy: 41 kcal/mol

Reactant: C=NOCC(=C)CCS
Product: C=CCON=C.C=CS
Reaction energy: 26 kcal/mol

Reactant: C=NOCC(=C)CCS
Product: C=N/C=C(\CO)CCS
Reaction energy: -31 kcal/mol


Reactant: CCCN1SCC1CCCl
Product: CC/C=N/C(CS)CCCl
Reaction energy: -15 kcal/mol


Reactant: CC(CC=O)OO
Product: C[C@H]1C[C@H](O)OO1
Reaction energy: -9 kcal/mol

Reactant: CC(CC=O)OO
Product: C=CO.C=COO
Reaction energy: 35 kcal/mol

Reactant: CC(CC=O)OO
Product: CC(/C=C/O)OO
Reaction energy: 9 kcal/mol


Reactant: CC/N=C(/N)[SH+]c1ncc(F)[n-]1
Product: CCNC(=N)[SH+]c1ncc(F)[n-]1
Reaction energy: -2 kcal/mol


Reactant: CC#CCC(C)Br
Product: Br.CC#C/C=C/C
Reaction energy: 19 kcal/mol

Reactant: CC#CCC(C)Br
Product: Br.C=CCC#CC
Reaction energy: 24 kcal/mol

Reactant: CC#CCC(C)Br
Product: C=C=CC.C=CBr
Reaction energy: 32 kcal/mol

Reactant: CC#CCC(C)Br
Product: CC#CCCCBr
Reaction energy: 2 kcal/mol


Reactant: CC1=CC(F)=CC1Cl
Product: CC1(Cl)C=CC(F)=C1
Reaction energy: 2 kcal/mol

Reactant: CC1=CC(F)=CC1Cl
Product: CC1=C(Cl)CC(F)=C1
Reaction energy: -2 kcal/mol

Reactant: CC1=CC(F)=CC1Cl
Product: CC1=CC(Cl)C(F)=C1
Reaction energy: 3 kcal/mol

Reactant: CC1=CC(F)=CC1Cl
Product: C=C1C=C(F)CC1Cl
Reaction energy: 0 kcal/mol


Reactant: CC1=NCN(C)OC1C=O
Product: C/C(C=O)=N/CN(C)C=O
Reaction energy: -37 kcal/mol

Reactant: CC1=NCN(C)OC1C=O
Product: CC1=NC[NH+](C)O/C1=C\[O-]
Reaction energy: 29 kcal/mol

Reactant: CC1=NCN(C)OC1C=O
Product: C/N=C/N=C(/C)C(O)C=O
Reaction energy: -28 kcal/mol

Reactant: CC1=NCN(C)OC1C=O
Product: CN1C=N[C@@]2(C)[C@@H](O)[C@H]2O1
Reaction energy: 21 kcal/mol

Reactant: CC1=NCN(C)OC1C=O
Product: C=NC/N=C(/C)C(O)C=O
Reaction energy: -19 kcal/mol

Reactant: CC1=NCN(C)OC1C=O
Product: CN1C=N[C@]2(C)OC[C@@H]2O1
Reaction energy: 13 kcal/mol

Reactant: CC1=NCN(C)OC1C=O
Product: CC1=NCN(C)O/C1=C/O
Reaction energy: 8 kcal/mol

Reactant: CC1=NCN(C)OC1C=O
Product: CN[C@H]1N=C(C)[C@@H](C=O)O1
Reaction energy: -36 kcal/mol


Reactant: C=C=C(C)C(C)(O)OC
Product: CC#CC.COC(C)=O
Reaction energy: -6 kcal/mol

Reactant: C=C=C(C)C(C)(O)OC
Product: C=C=C(C)C(C)=O.CO
Reaction energy: 7 kcal/mol

Reactant: C=C=C(C)C(C)(O)OC
Product: C=C/C(C)=C(/C)O.C=O
Reaction energy: 2 kcal/mol

Reactant: C=C=C(C)C(C)(O)OC
Product: C=C=C(C)C(=C)OC.O
Reaction energy: 16 kcal/mol

Reactant: C=C=C(C)C(C)(O)OC
Product: C=C=CC.COC(C)=O
Reaction energy: -1 kcal/mol

Reactant: C=C=C(C)C(C)(O)OC
Product: C.C=C=C(C)C(=O)OC
Reaction energy: -6 kcal/mol


Reactant: CN/C=C1\COCO1
Product: C=C([O-])/C=[NH+]/C.C=O
Reaction energy: 25 kcal/mol

Reactant: CN/C=C1\COCO1
Product: CNC#CCOCO
Reaction energy: 22 kcal/mol

Reactant: CN/C=C1\COCO1
Product: CNC=C=COCO
Reaction energy: 17 kcal/mol


Reactant: C#CO/C(F)=C(\CC)NNC
Product: C#COC(F)C(=N)CC.C=N
Reaction energy: -13 kcal/mol


Reactant: CCC(=O)/C(=N\C)C(C)(C)O
Product: C=N/C(=C(\O)CC)C(C)(C)O
Reaction energy: 13 kcal/mol

Reactant: CCC(=O)/C(=N\C)C(C)(C)O
Product: CC(C)=O.CCC(O)=C=NC
Reaction energy: 37 kcal/mol

Reactant: CCC(=O)/C(=N\C)C(C)(C)O
Product: C=C(C)/C(=N/C)C(=O)CC.O
Reaction energy: 15 kcal/mol

Reactant: CCC(=O)/C(=N\C)C(C)(C)O
Product: C.CCC(=O)/C(=N\C)C(C)=O
Reaction energy: 11 kcal/mol